Computed reactions, easiest found (gas phase, no zero-point energy; products apart; closed-shell steps only; ±0.7 kcal/mol)

Reactant: CC(F)OC1=CC/C1=N\N
Product: C=CC(=C=NN)OC(C)F
Barrier: 39.6 kcal/mol
Reaction energy: 10.0 kcal/mol

Reactant: CC(F)OC1=CC/C1=N\N
Product: C=CF.N/N=C1\CCC1=O
Barrier: 55.3 kcal/mol
Reaction energy: 12.7 kcal/mol

Reactant: CC(F)OC1=CC/C1=N\N
Product: CC(F)OC1=C(N=N)CC1
Barrier: 74.6 kcal/mol
Reaction energy: 1.5 kcal/mol

Reactant: CN(C)C1(C)NO1
Product: C=C(NO)N(C)C
Barrier: 43.2 kcal/mol
Reaction energy: -1.4 kcal/mol